Computed reactions, easiest found (gas phase, electronic energies; products apart; machine-learned potential, ±0.6 kcal/mol)

product, reaction energy, barrier (kcal/mol)

# CCC1(N)CBN1
CCC(=N)CBN	-17	28
CC1(N)CCBN1	-21	65

# CN/C(=C\N)C1=C(Cl)N(C)O1
C/N=C(\Cl)C(=O)/C(=C/N)NC	-65	18

# CC(=O)CNC(=O)O
CC(=O)CN.O=C=O	5	44
C/C(O)=C/NC(=O)O	7	46
CC1(O)CN=C(O)O1	16	47
CC1(O)CNC(=O)O1	1	51
CC(=O)CN=C(O)O	19	53
C=C1CNC(O)(O)O1	29	58
CC(=O)CN=C=O.O	24	60
C/C(O)=C\NC(=O)O	12	67
C=C(O)CNC(=O)O	10	71
CC(=O)COC(=N)O	25	86
C.O=C=CNC(=O)O	35	93

# CP(C)NC(=O)O
CP(C)OC(=N)O	17	44
CP(C)N.O=C=O	4	47
CP(C)N=C(O)O	17	49
C=PC.N=C(O)O	54	53
CP(C)N=C=O.O	18	58
C=PC.NC(=O)O	36	73